Loss of carbon dioxide, calculated barrier and reaction energy (gas phase, no zero-point energy; products apart; closed-shell steps only)

barrier, reaction energy in kcal/mol
- CC(=O)CCSCC(=O)O → CSCCC(C)=O.O=C=O: 79.2 ± 0.7, -4.3 ± 0.7
- O=C(O)CC1=CC1 → C=C1CC1.O=C=O: 39.5 ± 0.3, -18.5 ± 0.3
- CN1C(=O)OC=CC1(C)C → C#CC(C)(C)NC.O=C=O: 97.4 ± 0.7, 24.7 ± 0.7
- O=C(O)CC1=CC1CCl → C=C/C=C/CCl.O=C=O: 87.7 ± 0.6, -36.5 ± 0.6
- O=C(O)CC1=CC1CCl → CC1=CC1CCl.O=C=O: 75.3 ± 0.6, -7.0 ± 0.6
- O=C(O)CC1=CC1Oc1ccccc1 → CC1=CC1Oc1ccccc1.O=C=O: 75.5 ± 0.6, -7.3 ± 0.6